[1,6] hydrogen shift: 6 computed examples (gas phase, electronic energies; closed-shell steps only; machine-learned potential, ±0.03 eV)

reaction energy in eV
C/C=C(N)/C=C(/Cl)C(=O)S → CCC(=[NH2+])/C=C(/Cl)C(=O)[S-]: 0.26
CCSN=C=C(C)C#CO → CCS[NH+]=C=C(C)C#C[O-]: 0.34
CCC#CC(=C=N)OC → CC=C=C=C([C]N)OC: 1.06
C=C=NC=C(C)C → C=C(C)[CH-][N+]#CC: 0.81
C=C(C)C(=O)C(C)NC → C=[NH+]C(C)C([O-])=C(C)C: 1.87
NCP1C=NC(=O)C1 → NCP1=CN=C(O)C=1: 0.30